Calculated reactions (electronic energies, gas phase; relative to separate molecules; closed-shell steps only; from a machine-learned potential, ±1.8 kJ/mol)

Cc1nnc[nH]c1=O.OC1NN1

| product | barrier (kJ/mol) | kind |
|---|---|---|
| Cc1nncnc1O.NNC=O | 55 |  |


C=N[Si]1(C)CO1

| product | barrier (kJ/mol) | kind |
|---|---|---|
| C#N.C[SiH]1CO1 | 254 | loss of hydrogen cyanide |
| C/N=[Si](/C)C=O | 259 |  |
| C=N[Si](=C)CO | 281 |  |
| C[Si]1(CO)C=N1 | 282 |  |
| C=N[Si](=C)OC | 317 |  |